Loss of fluoromethane, calculated (gas phase, electronic energies; products apart; closed-shell steps only; from a machine-learned potential, ±2 kJ/mol)

(barrier, reaction energy; kJ/mol)
COC(C)(F)C(=N)N>>CC(=O)C(=N)N.CF  329  38
CO/C=C(/C)CF>>C=C=COC.CF  503  170
CCC(C)(F)CN>>C=C(C)CN.CF  459  131
COC(F)C(=N)O>>CF.N=C(O)C=O  350  47